Isomers by computed energy, kJ/mol (gas phase, no zero-point energy; best shapes found; ±3 kJ/mol)

isomer,energy
CP(C)CC(=O)/C=C(/[O-])CC=O,0
CP(C)CC(=O)CC(=O)/C=C/[O-],7
CP(C)/C=C(\[O-])CC(=O)CC=O,62
C=C([O-])C(C=O)C(=O)CP(C)C,82
C=C([O-])C(C(=O)CC=O)P(C)C,89
[CH2-]P(C)CC(=O)CC(=O)CC=O,177

isomer,energy
C=C1N(C)BC1(C)N=O,0
BN(C)C(=C)C(=C)N=O,32
CN1B2[C@](C)(N=O)[C@]21C,209

isomer,energy
CC#C/C(=C\C)CSN,0
CC#C/C(=C/SN)CC,2
C=C=C=C(CC)CSN,59

isomer,energy
C[C@@H]1C(=O)C=N[C@]1(C)O,0
CC(=O)/C(C)=C(\O)C=N,25
C/C(O)=C(\C)C(=O)C=N,31

isomer,energy
COCOC(=O)F,0
O=C(F)COCO,4
OC1(F)COCO1,10

isomer,energy
CP(N)O/C=C/N,0
CP(N)C(N)C=O,19
CP(N)/C(N)=C\O,44
CP1N[C@@H](O)[C@@H]1N,65